Isomers by computed energy, kcal/mol (gas phase, no zero-point energy; best shapes found; ±0.6 kcal/mol)

| isomer | energy |
|---|---|
| COC(=C=O)N=C=S | 0.0 |
| CSC(=O)N=C=C=O | 4.5 |
| COC1=NC(=C=O)S1 | 6.4 |
| COC(=S)N=C=C=O | 19.2 |

| isomer | energy |
|---|---|
| C[C@H]1C2=CNN=C[C@@H]21 | 0.0 |
| C#CC(C)/C=C/N=N | 7.2 |
| C#C[C@H]1C[C@@H]1/C=N\N | 10.2 |
| C#CC(C)C=C=NN | 16.8 |
| C=C1[C@H](C#[N+][NH-])[C@@H]1C | 27.1 |